Calculated relative energies of isomers, kJ/mol (gas phase, electronic energies; best shapes found; machine-learned potential, ±2 kJ/mol)

CC1=N[C@H](C)N(N)[C@@H]1C  0
C=C1[C@H](C)N[C@H](C)N1N  26
C/C=N/C(C)/C(C)=N/N  34
C=CNC(C)/C(C)=N/N  52
C/C=N/C(C)=C(\C)NN  73
CCN1[C@H](C)[C@@]1(C)N=N  124

C=C1CN=C(C)O1  0
C=C(O)CCC#N  0
C=C1CNC(=C)O1  65
C=C=NCC(C)=O  92
C=C=NCC(=C)O  133
C#CN1CC1(C)O  239

CC(C)CC=C=C[N+](=O)[O-]  0
CC(C)CC=C=CON=O  15
CC(C)CC#C/C=[N+](/[O-])O  32
CC(C)C1C=C1/C=[N+](/[O-])O  108
CC(C)CC=C=C=[N+]([O-])O  130

C=C/C=C\C=C\CCl  0
C/C=C\C#CCCCl  50
ClCC/C=C1/C=CC1  52
ClCC/C=C1\C=CC1  53
C=CC=C=CCCCl  62
CC1C=C1/C=C\CCl  135
CC1C=C1/C=C/CCl  137

C=N/C=C(\C)SC  0
C=C(/C=N/C)SC  3
C=N/C=C(/C)SC  4
C=C([S-])C=[N+](C)C  87
C=[S+][C-](C)/C=N/C  104
[CH-]=C(/C=N/C)[SH+]C  312

C=C[C@@H]1S[Si@H]1NC  0
CN/[SiH]=C(/C)C=S  110
CN[Si@@H]1[C@H]2S[C@]21C  130
C=C1[C@H](S)[Si@H]1NC  161